Loss of acetic acid, calculated reaction energy (electronic energies, gas phase; products apart; closed-shell steps only; ±0.6 kcal/mol)

reaction energy in kcal/mol
CC(=O)CCC(CC=O)OC(C)=O → CC(=O)CC/C=C/C=O.CC(=O)O: 15
C=C(CCN)OC(C)=O → C=C=CCN.CC(=O)O: 26
CC(=O)OC(CC=O)CP(C)C → CC(=O)O.CP(C)C/C=C/C=O: 12
CC(=O)OC(C)(Cl)NN → C/C(Cl)=N/N.CC(=O)O: -1
COC(C)(F)CC(C)(O)O → CC(=O)O.COC(C)(C)F: -1
CC(=O)OC(CC=O)CP(C)C → CC(=O)O.CP(C)C/C=C\C=O: 14
CC(=O)CCC(CC=O)OC(C)=O → CC(=O)C/C=C\CC=O.CC(=O)O: 19
C=C([SiH2]CC)C(C)(O)O → C=C[SiH2]CC.CC(=O)O: 0
CC(=O)OC(CC=O)CCC#N → CC(=O)O.N#CC/C=C/CC=O: 18
C=C(CCN)OC(C)=O → C#CCCN.CC(=O)O: 26
CC(=O)OC(CC=O)CCC#N → CC(=O)O.N#CCC/C=C\C=O: 16